Calculated relative energies of isomers, kcal/mol (gas phase, electronic energies; best shapes found; from a machine-learned potential, ±0.6 kcal/mol)

| isomer | energy |
|---|---|
| C/C=C(/C(=O)CS)C(N)CF | 0 |
| C/C=C(\[C@H](N)CF)[C@@]1(O)CS1 | 9 |
| C/C=C(/C(O)=C\S)C(N)CF | 10 |
| CC[C@@]1([C@H](N)CF)O[C@@]12CS2 | 25 |

---

| isomer | energy |
|---|---|
| CCCNCBO | 0 |
| CCC(BO)NC | 1 |
| CC/C=[N+](\C)[BH2-]O | 9 |

---

| isomer | energy |
|---|---|
| COC1=C(O)N(C)CC1 | 0 |
| COC1=C([O-])[NH+](C)CC1 | 14 |
| COC1C[CH-][N+](C)=C1O | 31 |

---

| isomer | energy |
|---|---|
| CC/C(C=O)=C(\F)C(Cl)CC | 0 |
| CCC(=C/O)/C(F)=C(/Cl)CC | 8 |
| CC[C@]1(Cl)[C@@H](F)[C@@]1(C=O)CC | 13 |
| CC[C@H](Cl)/C(F)=C1\CC[C@@H]1O | 18 |

---

| isomer | energy |
|---|---|
| C[C@H]1CC(=P)S[C@H]1CF | 0 |
| C[C@H]1C=C(P)S[C@H]1CF | 2 |
| C/C(=C/C(P)=S)CCF | 17 |
| CC(/C=C(/P)S)/C=C/F | 23 |
| C[C@H]1[C@H]2[C@@H](P)S[C@]21CF | 32 |
| CC1C=C([PH-])[SH+]C1CF | 57 |

---

| isomer | energy |
|---|---|
| C=C=C(CC)CC1CS1 | 0 |
| C=C=C(CC)CC(=C)S | 1 |
| C=C=C(CC)C/C=C\S | 2 |
| C=C=C(CC)C/C=C/S | 3 |

---

| isomer | energy |
|---|---|
| C=NC(C)(CCN)N(O)CC | 0 |
| CCN(O)C1(C)CCNN1C | 6 |
| CC[NH+]([O-])C1(C)CCNN1C | 23 |

---

| isomer | energy |
|---|---|
| CC1=NC(=O)SCO1 | 0 |
| CC(N=C=O)OC=S | 4 |
| C/C=N/C(=O)SC=O | 7 |

---

| isomer | energy |
|---|---|
| C=CSC(=S)CCl | 0 |
| C=CS/C(S)=C\Cl | 9 |
| ClC[C-]1SCC=[S+]1 | 20 |
| C/C=[S+]\C([S-])=C/Cl | 29 |

---

| isomer | energy |
|---|---|
| OC1CCON1 | 0 |
| O=NCCCO | 16 |
| CCCON=O | 19 |
| ON1CCCO1 | 25 |